Dissociation: 5 computed examples (electronic energies, gas phase; products in contact; machine-learned potential)

(barrier, reaction energy; kcal/mol)
- CS/C([O-])=N\COC(F)(F)F → C=NC(=O)SC.[O-]C(F)(F)F: 2.2 ± 0.8, -4.5 ± 0.8
- C[C@](S)(PNCP)[C@H](N)Cl → CC(S)(C=[NH2+])PNCP.[Cl-]: 24.9 ± 0.7, 12.3 ± 0.7
- CC(N)OC(F)=S → CC=[NH2+].O=C(F)[S-]: 9.1 ± 0.5, 6.8 ± 0.5
- C=C(C)OO/C=C\N → C=C(C)[O-].[NH2+]=CC=O: 1.3 ± 0.6, -27.2 ± 2.1
- N#CC(Cl)(NO)C(N)(N)Cl → N#CC(Cl)(NO)C(N)=[NH2+].[Cl-]: 20.4 ± 0.7, -2.6 ± 0.7